Calculated relative energies of isomers, kJ/mol (electronic energies, gas phase; best shapes found; ±1.8 kJ/mol)

CC1CP(Cl)C1  0
C=C(C)P(C)Cl  2
CC1(C)CP1Cl  7
CC(C)/C=P\Cl  13
CC(C)/C=P/Cl  16
CC(C)=CPCl  22
C=C(C)CPCl  30
CP1CC1(C)Cl  83